[R]C1C=CCC1 with phosphaethene (addition): calculated barriers against R (gas phase, electronic energies; relative to separate molecules; lowest routes found; ±3 kJ/mol)

R = acetoxy: C=P.CC(=O)OC1C=CCC1 → CPC1C=C(OC(C)=O)CC1

barrier, reaction energy (kJ/mol)
- 2-hydroxyethyl  70  -133
- cyano  67  -137
- cyanomethyl  93  -128
- 2-thienyl  66  -148
- ethyl  68  -135
- methoxycarbonyl  83  -132
- carboxy  83  -133
- trimethylsilyl  59  -139
- aminomethyl  89  -129
- acetoxy  84  -118